[R]CC(=O)OO with hydroxylamine: calculated barriers against R (gas phase, electronic energies; reactants and products apart; closed-shell steps only; lowest routes found; ±0.03 eV)

R = cyano: N#CCC(=O)OO.NO → N#CCC(=O)NO.OO

barrier, reaction energy (eV)
trimethylsilyl: 1.78, 0.15
methylthio: 1.60, 0.03
H: 1.52, 0.13
cyano: 1.40, -0.06
acetamido: 1.17, -0.05